Calculated relative energies of isomers, kcal/mol (gas phase, electronic energies; best shapes found; ±0.6 kcal/mol)

C/C=C1/CC=CC(F)O1 < C=CC(=O)C/C=C/CF < C[C@H]1C(=O)C[C@H]1/C=C/F < C=CC(/C=C/F)CC=O < C[C@H]1[C@@H](C=O)[C@H]1/C=C/F
0, 9, 11, 17, 18